Computed activation energies (gas phase, electronic energies; machine-learned potential, ±2 kJ/mol)

reaction, barrier (kJ/mol)
CC(=O)NC1CN1Cl>>C=N/C=N/C(C)=O.Cl,121
CC(=O)NC1CN1Cl>>C=NC(Cl)NC(C)=O,127
CC(=O)NC1CN1Cl>>CC(=N)OC/C=N\Cl,175
CC(=O)NC1CN1Cl>>C/C(O)=N\C1CN1Cl,193
CC(=O)NC1CN1Cl>>CC(=O)/N=C/CNCl,215
CC(=O)CC1CN1Oc1ccccc1>>CC(=O)CC1C=N1.O=C1C=CC=CC1,178
CC(=O)CC1CN1Oc1ccccc1>>CC(=O)C[C@]12CN1OC1=CCC=C[C@H]12,418